Calculated reaction path (electronic energies, gas phase; from a machine-learned potential, ±0.8 kcal/mol)

C=C(C)c1ccc(N(C)C)[nH]1 → C=C(C)C1C=CC(N(C)C)=N1 ([1,5] hydrogen shift)

25
reactant, positions in Å
C 0.703 0.158 -1.764
C 0.772 -1.130 -1.167
C 0.094 -1.059 0.030
N -0.363 0.222 0.174
C -0.004 0.986 -0.921
N -0.199 -2.019 1.008
C 0.111 -3.367 0.570
C 0.416 -1.736 2.301
C -0.379 2.392 -1.017
C -1.092 2.990 0.163
C -0.107 3.129 -2.104
H 1.138 0.445 -2.706
H 1.263 -2.002 -1.562
H -0.981 0.515 0.908
H -0.236 -4.070 1.325
H 1.189 -3.521 0.422
H -0.402 -3.574 -0.365
H 0.188 -0.719 2.611
H 0.010 -2.418 3.046
H 1.507 -1.851 2.269
H -1.333 4.033 -0.026
H -0.480 2.936 1.064
H -2.029 2.464 0.366
H -0.384 4.172 -2.147
H 0.396 2.708 -2.962

25
transition state, 46.0 kcal/mol above the reactant
C 0.085 -0.006 -1.916
C 0.328 -1.225 -1.300
C 0.041 -1.068 0.069
N -0.295 0.206 0.371
C -0.313 0.907 -0.927
N -0.028 -2.059 1.036
C 0.582 -3.318 0.669
C 0.277 -1.635 2.392
C -0.322 2.376 -0.940
C -0.945 3.058 0.243
C 0.191 3.062 -1.967
H 0.185 0.212 -2.966
H 0.623 -2.137 -1.791
H -1.348 0.485 -0.285
H 0.404 -4.035 1.467
H 1.665 -3.234 0.510
H 0.126 -3.705 -0.240
H -0.273 -0.729 2.621
H -0.025 -2.422 3.080
H 1.349 -1.437 2.526
H -0.911 4.138 0.121
H -0.423 2.786 1.159
H -1.986 2.753 0.367
H 0.142 4.142 -1.984
H 0.666 2.569 -2.802

25
product, 8.1 kcal/mol relative to the reactant
C -0.634 -0.135 -1.924
C -0.167 -1.264 -1.381
C -0.187 -1.056 0.082
N -0.629 0.110 0.426
C -0.985 0.807 -0.811
N 0.165 -2.020 0.992
C 1.191 -2.976 0.633
C 0.199 -1.596 2.378
C -0.348 2.175 -0.844
C -0.756 3.083 0.276
C 0.517 2.544 -1.790
H -0.777 0.070 -2.973
H 0.147 -2.153 -1.902
H -2.076 0.949 -0.808
H 1.144 -3.817 1.322
H 2.197 -2.544 0.684
H 1.028 -3.355 -0.371
H -0.703 -1.035 2.604
H 0.255 -2.479 3.012
H 1.060 -0.951 2.584
H -0.236 4.037 0.217
H -0.541 2.612 1.233
H -1.831 3.272 0.243
H 0.957 3.531 -1.778
H 0.812 1.877 -2.588

Bond lengths, start to saddle to product (Å; atoms in order): N4-H14 1.00, 1.27, 2.08; C5-H14 2.13, 1.29, 1.10